FC(F)(F)O/C=C/CCl with 13 partners: lowest computed barriers found (gas phase, electronic energies; relative to separate molecules; closed-shell steps only; machine-learned potential, ±0.8 kcal/mol)

formonitrile oxide: FC(F)(F)O[C@H]1ON=C[C@@H]1CCl, barrier 14 kcal/mol, ΔE -50 kcal/mol
phosphaethene: CPC(/C=C\Cl)OC(F)(F)F, barrier 19 kcal/mol, ΔE -28 kcal/mol
1,3-butadiene: FC(F)(F)O[C@H]1CC=CC[C@@H]1CCl, barrier 23 kcal/mol, ΔE -48 kcal/mol
nitrone: C=CC(ON(C)CCl)OC(F)(F)F, barrier 29 kcal/mol, ΔE -20 kcal/mol
hydrogen bromide: FC(F)(F)OC(Br)CCCl, barrier 31 kcal/mol, ΔE -21 kcal/mol
boron trifluoride: FB(F)[C@H](CCl)[C@H](F)OC(F)(F)F, barrier 32 kcal/mol, ΔE 13 kcal/mol
cyclopentadiene: FC(F)(F)OCC(CCl)C1C=CC=C1, barrier 33 kcal/mol, ΔE -26 kcal/mol
acetic acid: CC(=O)OC(CCCl)OC(F)(F)F, barrier 34 kcal/mol, ΔE -20 kcal/mol
formic acid: O=COC(CCCl)OC(F)(F)F, barrier 35 kcal/mol, ΔE -19 kcal/mol
hydrogen chloride: FC(F)(F)OC(Cl)CCCl, barrier 36 kcal/mol, ΔE -20 kcal/mol
methyl hydroperoxide: COOC(CCCl)OC(F)(F)F, barrier 42 kcal/mol, ΔE -27 kcal/mol
hydrogen fluoride: FC(CCCl)OC(F)(F)F, barrier 45 kcal/mol, ΔE -21 kcal/mol
water: OC(CCCl)OC(F)(F)F, barrier 54 kcal/mol, ΔE -21 kcal/mol